Lowest calculated barriers found (electronic energies, gas phase; ±0.03 eV)

reaction, barrier, reaction energy (eV)
C[Si](C)(C)CS(C)(=O)=O -> C=S(C)(=O)O[Si](C)(C)C | 1.47 | 0.93
C[Si](C)(C)CS(C)(=O)=O -> C[Si](C)(C)C=S(C)(=O)O | 2.59 | 1.78
C[Si](C)(C)CS(C)(=O)=O -> C=S(=O)(O)C[Si](C)(C)C | 2.74 | 2.06
C[Si](C)(C)CS(C)(=O)=O -> C[Si]1(C)CS(C)(=O)(O)C1 | 3.63 | 2.96